Loss of methanol, calculated (electronic energies, gas phase; products apart; closed-shell steps only; ±0.6 kcal/mol)

(barrier, reaction energy; kcal/mol)
- CC/N=C(/CC)OC → CC=C=NCC.CO: 70.4, 32.6
- C=CC(C)N(CC)OC → C=C/C(C)=N\CC.CO: 57.6, -22.9
- COP(C)NO → C/P=N/O.CO: 53.2, 39.5
- C=CC(C#CCl)(CC)OC → C=C/C(C#CCl)=C\C.CO: 66.8, 10.6
- CNCC/C(OC)=C(/C)Br → CNCC=C=C(C)Br.CO: 82.0, 29.7
- COC(C)(C)CCF → C=C(C)CCF.CO: 67.2, 18.2